Computed reactions, easiest found (electronic energies, gas phase; reactants and products apart; closed-shell steps only; from a machine-learned potential)

From C=C(O)C(C)(C)CCN
- C=CN.CC(C)=C(C)O: Ea = 256 ± 3 kJ/mol; ΔE 78 ± 3 kJ/mol
- C=C=O.CC(C)CCN: Ea = 384 ± 3 kJ/mol; ΔE 73 ± 3 kJ/mol

From Cl[C@@H]1CC[C@H]2CN21
- ClC1CCC=NC1: Ea = 218 ± 2 kJ/mol; ΔE -75 ± 2 kJ/mol
- C1=CN2CC2C1.Cl: Ea = 224 ± 2 kJ/mol; ΔE 82 ± 2 kJ/mol
- CC1=NC(Cl)CC1: Ea = 240 ± 9 kJ/mol; ΔE -98 ± 2 kJ/mol
- CC1CCC(Cl)=N1: Ea = 275 ± 9 kJ/mol; ΔE -90 ± 2 kJ/mol
- Cl[C@@H]1C[C@H]2CN2C1: Ea = 304 ± 2 kJ/mol; ΔE 20 ± 2 kJ/mol

From CC(Cl)=C=NP(C)C(O)O
- C=PC(O)O.CC(Cl)C#N: Ea = 137 ± 3 kJ/mol; ΔE 57 ± 3 kJ/mol
- C/P=N\C=C(\C)Cl.O=CO: Ea = 156 ± 3 kJ/mol; ΔE -32 ± 3 kJ/mol
- CC(Cl)=C=NP(C)C=O.O: Ea = 195 ± 3 kJ/mol; ΔE 45 ± 3 kJ/mol
- C/C(Cl)=C1/NP(C)C(O)O1: Ea = 229 ± 3 kJ/mol; ΔE -96 ± 3 kJ/mol
- C=C=C=NP(C)C(O)O.Cl: Ea = 298 ± 3 kJ/mol; ΔE 120 ± 3 kJ/mol

From O=C(O)/C=C\Cl
- O=C=CC(O)Cl: Ea = 290 ± 2 kJ/mol; ΔE 82 ± 2 kJ/mol
- C=CCl.O=C=O: Ea = 292 ± 2 kJ/mol; ΔE -27 ± 2 kJ/mol
- OC(O)=C=CCl: Ea = 302 ± 2 kJ/mol; ΔE 170 ± 2 kJ/mol
- O.O=C=C=CCl: Ea = 336 ± 2 kJ/mol; ΔE 199 ± 2 kJ/mol

From C=C(CC[C@@H](C)N)[C@](C)(F)[SiH3]
- C=C(CC[C@@H](C)N)[C@H](C)[SiH2]F: Ea = 158 ± 3 kJ/mol; ΔE -221 ± 3 kJ/mol
- C[C@@H]1CC[C@](C)([C@](C)(F)[SiH3])N1: Ea = 212 ± 3 kJ/mol; ΔE -59 ± 3 kJ/mol
- C=C(CCC(C)N)C(C)=[SiH2].F: Ea = 294 ± 3 kJ/mol; ΔE 105 ± 3 kJ/mol
- C=C(C/C=C\C)C(C)(F)[SiH3].N: Ea = 317 ± 3 kJ/mol; ΔE 66 ± 3 kJ/mol
- C=C(CC)C(C)(F)[SiH3].CC=N: Ea = 432 ± 3 kJ/mol; ΔE 76 ± 3 kJ/mol

From C=NCC([BH2-][C@@H]1C[C@H]1CF)=C=[NH2+]
- C=NC/C=C(\N)B[C@@H]1C[C@H]1CF: Ea = 55 ± 4 kJ/mol; ΔE -178 ± 4 kJ/mol
- C=NC[C@@H](B[C@@H]1C[C@H]1CF)[C]N: Ea = 56 ± 4 kJ/mol; ΔE -17 ± 4 kJ/mol

From O=S(=O)(O)CC(F)(F)F
- O=S(O)(O)=CC(F)(F)F: Ea = 277 ± 3 kJ/mol; ΔE 190 ± 3 kJ/mol
- CC(F)(F)F.O=S(=O)=O: Ea = 302 ± 3 kJ/mol; ΔE 71 ± 3 kJ/mol
- F.O=S(=O)(O)C=C(F)F: Ea = 310 ± 3 kJ/mol; ΔE 135 ± 3 kJ/mol
- O=S(=O)(O)C(F)(F)CF: Ea = 420 ± 3 kJ/mol; ΔE 89 ± 3 kJ/mol

From C1=NC12CS2.F/N=C1\COO1
- FN(C1=COO1)[C@@H]1N[C@@]12CS2: Ea = 132 ± 3 kJ/mol; ΔE -63 ± 3 kJ/mol

From CC/C=C(\F)C([SiH3])Cl
- CC/C=C(\F)C[SiH2]Cl: Ea = 187 ± 2 kJ/mol; ΔE -175 ± 2 kJ/mol
- CCC=C=CCl.F[SiH3]: Ea = 194 ± 2 kJ/mol; ΔE -24 ± 2 kJ/mol
- CCC([SiH3])/C(F)=C\Cl: Ea = 229 ± 2 kJ/mol; ΔE 6 ± 2 kJ/mol
- C/C=C\C(F)=C/[SiH3].Cl: Ea = 229 ± 2 kJ/mol; ΔE 52 ± 2 kJ/mol
- CCC=C=C([SiH3])Cl.F: Ea = 289 ± 2 kJ/mol; ΔE 93 ± 2 kJ/mol

From C=N/C=C1\C[C@@H]1[C@H](Cl)CC=O
- O=CCC(Cl)/C=C1/C=NCC1: Ea = 172 ± 3 kJ/mol; ΔE -163 ± 3 kJ/mol

From C[C@@H]1CC(C)(C)C(=S)[C@@H]1O
- C[C@@H]1CC(C)(C)[C@]2(S)O[C@H]12: Ea = 218 ± 3 kJ/mol; ΔE 57 ± 3 kJ/mol
- C=C(C)C[C@@H](C)[C@@H](O)C=S: Ea = 264 ± 3 kJ/mol; ΔE 95 ± 3 kJ/mol
- CC(C)=C[C@@H](C)[C@@H](O)C=S: Ea = 291 ± 3 kJ/mol; ΔE 86 ± 3 kJ/mol
- CC(C)C[C@@H](C)[C@H]1OC1=S: Ea = 381 ± 3 kJ/mol; ΔE 122 ± 3 kJ/mol
- C/C=C(\O)C(=S)C(C)(C)C: Ea = 406 ± 3 kJ/mol; ΔE 54 ± 3 kJ/mol

From C=CC1(CC)CCC=C1SC
- CC[C@@]12CC=C[C@]1(SC)[C@@H]2C: Ea = 189 ± 3 kJ/mol; ΔE 16 ± 3 kJ/mol
- C=C.C=CC1=C(SC)CCC1: Ea = 242 ± 3 kJ/mol; ΔE 89 ± 3 kJ/mol
- C=C/C(CC)=C(\C=C/C)SC: Ea = 355 ± 9 kJ/mol; ΔE 59 ± 3 kJ/mol
- C=C/C=C(SC)\C(=C/C)CC: Ea = 459 ± 9 kJ/mol; ΔE 47 ± 3 kJ/mol